Calculated reactions, lowest barriers found (gas phase, no zero-point energy; products apart; closed-shell steps only; machine-learned potential)

C=N[C@](C)(NC)[C@H](C)F

| product | barrier (kJ/mol) | reaction energy (kJ/mol) | kind |
|---|---|---|---|
| C/N=C(\C)C(C)F.C=N | 226 ± 3 | 70 ± 3 |  |
| C=CC(C)(N=C)NC.F | 289 ± 3 | 81 ± 3 | loss of hydrogen fluoride |
| C=NC(C)([NH2+]C)[C-](C)F | 305 ± 3 | 293 ± 3 | [1,3] hydrogen shift |
| C=N/C(C)=N/C.CCF | 402 ± 3 | 80 ± 3 |  |


COCC1CNCC1(C)C

| product | barrier (kJ/mol) | reaction energy (kJ/mol) | kind |
|---|---|---|---|
| C=O.CC1CNCC1(C)C | 370 ± 9 | 37 ± 3 | loss of formaldehyde |
| COCC(C)C(C)(C)C=N | 371 ± 9 | 23 ± 3 |  |
| C=NCC(C)(C)CCOC | 443 ± 3 | 52 ± 3 |  |
| C=NCC(COC)C(C)C | 453 ± 3 | 57 ± 3 |  |